Calculated reaction path (gas phase, electronic energies; from a machine-learned potential, ±3 kJ/mol)

CC(C)C(O)(C#N)CO → C=O.CC(C)C(O)=C=N (loss of formaldehyde)

20
reactant, positions in Å
C 0.03 -0.01 -0.80
O 1.13 0.74 -1.28
C -1.14 0.43 -1.58
N -2.10 0.67 -2.19
C 0.25 -1.49 -1.13
C -0.25 0.24 0.70
C 0.90 -0.25 1.57
C -0.54 1.71 0.97
O -0.81 -2.32 -0.69
H 1.89 0.53 -0.72
H 1.15 -1.83 -0.62
H 0.41 -1.57 -2.21
H -1.14 -0.35 0.94
H 1.07 -1.32 1.48
H 1.83 0.27 1.35
H 0.67 -0.05 2.62
H 0.32 2.33 0.72
H -1.39 2.07 0.39
H -0.77 1.86 2.02
H -1.57 -2.15 -1.25

20
transition state, 233 kJ/mol above the reactant
C -0.05 0.13 -0.73
O 1.08 0.50 -1.43
C -1.23 0.17 -1.41
N -2.25 -0.25 -1.90
C -0.20 -2.05 -1.03
C -0.08 0.42 0.76
C 1.21 -0.05 1.45
C -0.29 1.91 1.03
O -1.32 -2.46 -1.46
H 1.83 0.47 -0.82
H 0.04 -2.21 0.03
H 0.64 -1.94 -1.71
H -0.92 -0.14 1.17
H 1.44 -1.09 1.23
H 2.06 0.56 1.16
H 1.10 0.05 2.53
H 0.49 2.50 0.56
H -1.25 2.24 0.63
H -0.28 2.11 2.10
H -2.07 -1.38 -1.88

20
product, +189 kJ/mol relative to the reactant
C -0.18 0.40 -0.60
O 0.93 0.81 -1.32
C -1.18 -0.16 -1.26
N -2.17 -0.55 -1.87
C 0.27 -2.68 -1.43
C -0.25 0.71 0.87
C 0.88 0.04 1.63
C -0.25 2.22 1.10
O -0.78 -3.23 -1.63
H 1.71 0.59 -0.80
H 0.82 -2.82 -0.48
H 0.74 -2.01 -2.17
H -1.20 0.31 1.23
H 0.87 -1.04 1.49
H 1.86 0.42 1.32
H 0.80 0.25 2.70
H 0.67 2.67 0.70
H -1.09 2.70 0.60
H -0.30 2.45 2.16
H -2.21 -1.57 -1.95

Bond lengths, start to saddle to product (Å; atoms in order): C1–C5 1.54, 2.21, 3.22; O9–H20 0.96, 1.39, 2.21; N4–H20 3.02, 1.15, 1.02